Computed reactions, easiest found (gas phase, electronic energies; products apart; closed-shell steps only; ±0.6 kcal/mol)

**C/C=C/C(C)(F)SCC**
* CC/C=C(\C)F.CC=S, barrier 44.9 kcal/mol; reaction energy +23.2 kcal/mol
* CCS/C(C)=C/C(C)F, barrier 52.0 kcal/mol; reaction energy +1.0 kcal/mol  ([1,3] shift of a group)
* C=C(/C=C/C)SCC.F, barrier 61.9 kcal/mol; reaction energy +13.0 kcal/mol  (loss of hydrogen fluoride)
* C/C=C/C(C)=S.CCF, barrier 80.7 kcal/mol; reaction energy +17.0 kcal/mol

**C=C(O)P(C(C)C)N(C)C**
* CC(=O)P(C(C)C)N(C)C, barrier 56.8 kcal/mol; reaction energy -10.4 kcal/mol  ([1,3] hydrogen shift)
* C/C(O)=P\N(C)C.C=CC, barrier 63.8 kcal/mol; reaction energy +28.6 kcal/mol  (loss of propene)
* C=C=O.CC(C)PN(C)C, barrier 73.5 kcal/mol; reaction energy +20.1 kcal/mol  (loss of ketene)

**C[C@@H]1PO[C@H](O)[C@@H]1F**
* C[C@H](PO)[C@@H](F)C=O, barrier 48.8 kcal/mol; reaction energy +6.9 kcal/mol
* C[C@H](P)[C@@H](F)C(=O)O, barrier 75.4 kcal/mol; reaction energy +3.8 kcal/mol
* CC(=P)C(F)C(O)O, barrier 79.4 kcal/mol; reaction energy +25.1 kcal/mol
* CC(PO)/C(F)=C\O, barrier 82.9 kcal/mol; reaction energy +17.2 kcal/mol